Isomers, calculated energies in kcal/mol (electronic energies, gas phase; best shapes found; from a machine-learned potential, ±0.6 kcal/mol)

CC[C@H]1CCC([C@H](O)Br)=NC1  0.0
CCC1CC/C(=C(\O)Br)NC1  11.1
C=N[C@H](C/C=C/CC)[C@H](O)Br  28.0

---

C=C1CCC(=O)OC1F  0.0
C=C(CCC=O)C(=O)F  4.0
O=C1CC/C(=C/F)CO1  7.7
O=C1CC/C(=C\F)CO1  7.8
C=C(CC=C=O)C(O)F  28.3
C=C1[C@H](F)O[C@]2(O)C[C@H]12  32.8